Calculated reaction path (electronic energies, gas phase; from a machine-learned potential, ±6 kJ/mol)

C=C(CN)[SiH2]N=O → C=C(C=[NH2+])[SiH2]N[O-] ([1,4] hydrogen shift)

Start (Å)
C 1.21 1.11 -1.40
C 0.40 0.42 -0.58
C -0.24 -0.89 -0.96
N -0.30 -1.72 0.24
Si -0.02 0.98 1.14
N -1.83 0.66 1.38
O -2.15 0.64 2.56
H 1.47 0.73 -2.38
H 1.62 2.06 -1.11
H 0.28 -1.35 -1.81
H -1.27 -0.70 -1.27
H -0.97 -2.47 0.15
H 0.60 -2.14 0.44
H 0.74 0.34 2.22
H 0.11 2.44 1.23

Saddle point (Å), 159 kJ/mol above the start
C 1.26 1.09 -1.30
C 0.62 0.35 -0.39
C -0.29 -0.77 -0.74
N -0.07 -1.93 0.02
Si 0.11 0.82 1.33
N -1.64 0.29 1.03
O -2.46 1.24 1.00
H 1.23 0.84 -2.36
H 1.82 1.97 -1.02
H -0.61 -0.88 -1.78
H -1.46 -0.35 -0.00
H -0.57 -2.75 -0.27
H 0.89 -2.12 0.27
H 0.68 0.06 2.45
H 0.16 2.26 1.59

Product (Å), 27 kJ/mol from the start
C 0.87 1.20 -1.57
C 0.48 0.23 -0.65
C 0.39 -1.11 -1.00
N -0.07 -2.11 -0.17
Si 0.09 0.81 1.07
N -1.65 0.72 1.28
O -2.15 0.98 2.45
H 1.10 0.93 -2.60
H 0.96 2.24 -1.29
H 0.61 -1.42 -2.01
H -2.33 0.52 0.55
H 0.20 -3.05 -0.42
H -0.04 -1.95 0.82
H 0.67 -0.07 2.11
H 0.54 2.20 1.27

Changing bonds at start, saddle and product (Å; atoms numbered as listed): C3-H11 1.09, 1.44, 3.53; N6-H11 3.03, 1.23, 1.02


CC(=O)CCOC(=O)OCC(N)=O → CC(=O)CCOC(=O)OCC(=N)O ([1,3] hydrogen shift)

Start (Å)
C 0.72 -0.94 -0.17
O 0.25 0.35 0.28
C -0.64 0.28 1.27
O -1.07 -0.72 1.78
O -0.97 1.54 1.60
C -1.98 1.66 2.61
C 1.73 -0.65 -1.25
C 2.31 -1.91 -1.84
C 3.44 -1.74 -2.83
O 1.90 -3.01 -1.52
C -3.37 1.85 2.03
N -3.44 1.97 0.68
O -4.33 1.89 2.77
H -0.12 -1.52 -0.55
H 1.15 -1.48 0.66
H -1.73 2.54 3.19
H -1.99 0.78 3.24
H 2.54 -0.03 -0.85
H 1.28 -0.07 -2.06
H 4.32 -1.39 -2.30
H 3.18 -0.98 -3.57
H 3.66 -2.68 -3.31
H -2.60 2.03 0.13
H -4.33 2.14 0.27

Saddle point (Å), 198 kJ/mol above the start
C 0.72 -0.80 -0.29
O 0.28 0.49 0.18
C -0.65 0.43 1.13
O -1.11 -0.56 1.62
O -0.99 1.69 1.44
C -2.00 1.78 2.44
C 1.90 -0.54 -1.20
C 2.39 -1.81 -1.85
C 3.67 -1.71 -2.63
O 1.78 -2.85 -1.74
C -3.37 1.60 1.88
N -3.76 1.50 0.64
O -4.41 1.54 2.64
H -0.10 -1.28 -0.83
H 0.98 -1.43 0.55
H -1.92 2.78 2.86
H -1.84 1.04 3.23
H 2.72 -0.08 -0.64
H 1.63 0.17 -1.98
H 4.50 -1.58 -1.93
H 3.66 -0.84 -3.28
H 3.83 -2.62 -3.21
H -3.15 1.53 -0.16
H -4.85 1.43 1.39

Product (Å), 49 kJ/mol from the start
C 0.77 -0.86 -0.26
O 0.28 0.43 0.17
C -0.70 0.37 1.06
O -1.19 -0.63 1.52
O -1.05 1.63 1.37
C -2.10 1.73 2.31
C 1.93 -0.58 -1.18
C 2.48 -1.85 -1.80
C 3.74 -1.71 -2.60
O 1.92 -2.92 -1.65
C -3.45 1.70 1.64
N -3.72 1.72 0.41
O -4.42 1.68 2.58
H -0.03 -1.40 -0.77
H 1.06 -1.44 0.61
H -1.97 2.68 2.82
H -2.05 0.92 3.04
H 2.73 -0.07 -0.64
H 1.63 0.09 -1.98
H 4.58 -1.53 -1.92
H 3.68 -0.85 -3.27
H 3.92 -2.62 -3.17
H -2.87 1.75 -0.14
H -5.26 1.68 2.11

Bond lengths, start to saddle to product (Å; atoms in order): N12-H24 1.00, 1.32, 2.28; O13-H24 2.52, 1.33, 0.96